Easiest reactions found, calculated (electronic energies, gas phase; relative to separate molecules)

{"reactant": "CC=C=C1CC1CN", "reactions_kcal_mol": [{"product": "CCC#CC/C=C/N", "barrier": 44.1, "reaction_energy": -19.6, "error": 0.6}, {"product": "C=CC#CC(C)CN", "barrier": 62.9, "reaction_energy": -17.8, "error": 0.6}, {"product": "CCC1=C2CC2CN1", "barrier": 97.2, "reaction_energy": 0.1, "error": 0.6}]}

---

{"reactant": "Br.C#CC(C)Br", "reactions_kcal_mol": [{"product": "C=C(Br)C(C)Br", "barrier": 33.2, "reaction_energy": -33.8, "error": 0.5, "type": "addition"}, {"product": "CC1[Br+][C-]1CBr", "barrier": 43.2, "reaction_energy": 27.8, "error": 2.1}, {"product": "CC(Br)/C=C/Br", "barrier": 43.6, "reaction_energy": -33.2, "error": 0.5, "type": "addition"}]}

---

{"reactant": "CC([SiH3])C#N.CS/N=C/N=O", "reactions_kcal_mol": [{"product": "CSN/C=N\\O[SiH2]C(C)C#N", "barrier": 22.6, "reaction_energy": -67.7, "error": 2.1, "type": "addition"}, {"product": "CSN1C=NOC(C(C)[SiH3])=N1", "barrier": 28.5, "reaction_energy": -14.7, "error": 2.1, "type": "[4+2] cycloaddition"}, {"product": "CSN/C=N\\OC(C)([SiH3])C#N", "barrier": 32.2, "reaction_energy": -28.1, "error": 2.1, "type": "addition"}]}